Easiest computed reactions found for CC(=O)OC(=O)CCCO, by partner (gas phase, no zero-point energy; reactants and products apart; ±3 kJ/mol)

- hydrogen chloride → CC(=O)O.O=C(Cl)CCCO (barrier 45 kJ/mol, reaction energy -10 kJ/mol)
- hydroxyborane → CC(=O)OC(CCCO)OBO (barrier 67 kJ/mol, reaction energy -201 kJ/mol)
- methyl vinyl ether → COC(CC(C)=O)OC(=O)CCCO (barrier 132 kJ/mol, reaction energy -97 kJ/mol)
- silane → CC(=O)O[SiH3].O=CCCCO (barrier 137 kJ/mol, reaction energy -103 kJ/mol)
- ammonia → CC(N)(O)OC(=O)CCCO (barrier 154 kJ/mol, reaction energy -29 kJ/mol)